Calculated reactions, lowest barriers found (gas phase, electronic energies; products apart; closed-shell steps only; from a machine-learned potential)

reaction, reaction energy, barrier (kJ/mol)
CO/C(S)=C/C(C)[SiH3] >> CC([SiH3])C=C=S.CO  +83 ± 2  160 ± 2
CO/C(S)=C/C(C)[SiH3] >> C.COC(=S)/C=C/[SiH3]  +8 ± 2  252 ± 2
CO/C(S)=C/C(C)[SiH3] >> C.COC(=S)/C=C\[SiH3]  +9 ± 2  256 ± 2
C[C@H]1[C@@H]2B[C@H]12 >> B=C/C=C/C  +47 ± 2  128 ± 2
C[C@H]1[C@@H]2B[C@H]12 >> BC1C=C1C  +98 ± 1  224 ± 2
C[C@]1(CON)SC[C@@]1(O)F >> C/C(=C\ON)C(O)(F)CS  +11 ± 3  248 ± 9
C[C@]1(CON)SC[C@@]1(O)F >> C/C(CON)=C(\O)F.C=S  +155 ± 3  254 ± 9
C[C@]1(CON)SC[C@@]1(O)F >> C=C(CON)C(O)(F)CS  +28 ± 3  260 ± 9
C[C@]1(CON)SC[C@@]1(O)F >> CSC(C)(CON)C(=O)F  -50 ± 3  330 ± 3
C[C@]1(CON)SC[C@@]1(O)F >> CC1(CON)SC=C1F.O  +113 ± 3  352 ± 3